Computed reactions, easiest found (gas phase, electronic energies; products apart; closed-shell steps only; machine-learned potential)

{"reactant": "C=NC(C#CF)CS", "reactions_kcal_mol": [{"product": "C#N.FC=C=CCS", "reaction_energy": -11.7, "barrier": 34.2, "error": 0.6, "type": "loss of hydrogen cyanide"}, {"product": "C=NC=C=CF.C=S", "reaction_energy": 14.2, "barrier": 40.0, "error": 0.6}, {"product": "FC#CC1CSCN1", "reaction_energy": -14.5, "barrier": 40.1, "error": 0.6}, {"product": "C=NC1=CC(F)SC1", "reaction_energy": -53.4, "barrier": 42.5, "error": 2.1}, {"product": "C/N=C/C#CF.C=S", "reaction_energy": 25.3, "barrier": 45.3, "error": 0.6}, {"product": "C=NC1C=C(F)SC1", "reaction_energy": -46.9, "barrier": 46.8, "error": 2.1}, {"product": "FC1=CC(CS)=NC1", "reaction_energy": -59.2, "barrier": 60.8, "error": 0.6}]}

* * *

{"reactant": "FC1NCPCO1", "reactions_kcal_mol": [{"product": "C1=NCPCO1.F", "reaction_energy": 9.3, "barrier": 34.3, "error": 0.5, "type": "loss of hydrogen fluoride"}, {"product": "C=N.C=P.O=CF", "reaction_energy": 41.8, "barrier": 59.9, "error": 0.5}, {"product": "C=PCNC(O)F", "reaction_energy": 9.1, "barrier": 61.8, "error": 0.5}, {"product": "OCPC/N=C\\F", "reaction_energy": 10.2, "barrier": 63.2, "error": 0.5}, {"product": "C=NC(F)OCP", "reaction_energy": 22.0, "barrier": 64.2, "error": 0.5}, {"product": "OCPC/N=C/F", "reaction_energy": 11.1, "barrier": 69.6, "error": 0.5}]}

* * *

{"reactant": "C=C(O)C(=C)N=O", "reactions_kcal_mol": [{"product": "C=C([O-])C(=C)[NH+]=O", "reaction_energy": 19.1, "barrier": 31.6, "error": 2.2, "type": "[1,4] hydrogen shift"}, {"product": "O=NC1=C(O)CC1", "reaction_energy": -0.3, "barrier": 36.0, "error": 0.6, "type": "ring closure (ring of 4)"}, {"product": "C=C1C(=O)CN1O", "reaction_energy": -5.7, "barrier": 43.5, "error": 0.5}, {"product": "C=C([O-])C(C)=[N+]=O", "reaction_energy": 17.2, "barrier": 54.5, "error": 2.1, "type": "[1,4] hydrogen shift"}, {"product": "C=C(N=O)C(C)=O", "reaction_energy": -9.1, "barrier": 59.1, "error": 0.5, "type": "[1,3] hydrogen shift"}]}

* * *

{"reactant": "CS/C=C1\\CCO1", "reactions_kcal_mol": [{"product": "CSC#CCCO", "reaction_energy": 5.7, "barrier": 82.0, "error": 0.5}, {"product": "CSCC1=[O+][CH-]C1", "reaction_energy": 50.4, "barrier": 85.5, "error": 0.5, "type": "[1,4] hydrogen shift"}, {"product": "CSC=C=CCO", "reaction_energy": 7.5, "barrier": 93.1, "error": 0.5}]}

* * *

{"reactant": "N=CC(=S)C1(N)CCCN1", "reactions_kcal_mol": [{"product": "N=CC(=S)C(=N)CCCN", "reaction_energy": 10.0, "barrier": 47.1, "error": 0.7}, {"product": "N=C[C@@]1(S)N2CCC[C@]21N", "reaction_energy": 13.6, "barrier": 50.7, "error": 0.7}, {"product": "N.N=CC(=S)C1=NCCC1", "reaction_energy": 5.9, "barrier": 53.9, "error": 0.7, "type": "loss of ammonia"}, {"product": "N=CC=S.NC1=NCCC1", "reaction_energy": 8.7, "barrier": 67.5, "error": 2.1}, {"product": "N[C@@H]1C(=S)[C@]2(N)CCCN12", "reaction_energy": 7.0, "barrier": 81.8, "error": 0.7}]}

* * *

{"reactant": "C[C@@]1(Cl)CCC[C@@H]1F", "reactions_kcal_mol": [{"product": "CC1=CCCC1F.Cl", "reaction_energy": 15.8, "barrier": 51.6, "error": 0.6, "type": "loss of hydrogen chloride"}, {"product": "CC1(Cl)C=CCC1.F", "reaction_energy": 11.1, "barrier": 61.0, "error": 0.6, "type": "loss of hydrogen fluoride"}, {"product": "C=C1CCCC1F.Cl", "reaction_energy": 20.6, "barrier": 61.9, "error": 0.6, "type": "loss of hydrogen chloride"}, {"product": "C[C@@H]1CCC[C@]1(F)Cl", "reaction_energy": -1.5, "barrier": 63.0, "error": 0.6}, {"product": "C[C@@H]1[C@H](Cl)CC[C@@H]1F", "reaction_energy": 1.0, "barrier": 69.2, "error": 0.6}, {"product": "C[C@@]1(Cl)CC[C@H](F)C1", "reaction_energy": -0.7, "barrier": 89.4, "error": 0.6}]}

* * *

{"reactant": "C=C(C#N)CC(N)F", "reactions_kcal_mol": [{"product": "C=C(C#N)CC=N.F", "reaction_energy": 17.8, "barrier": 45.7, "error": 0.6, "type": "loss of hydrogen fluoride"}, {"product": "N=C=C1CNC(F)C1", "reaction_energy": 17.8, "barrier": 70.3, "error": 0.6}, {"product": "C=C1CC(F)NC1=N", "reaction_energy": -5.9, "barrier": 72.7, "error": 0.6}, {"product": "C/C(C#N)=C/C(N)F", "reaction_energy": -0.2, "barrier": 82.1, "error": 0.6, "type": "[1,3] hydrogen shift"}, {"product": "C=C(C)C#N.N=CF", "reaction_energy": 19.4, "barrier": 104.7, "error": 0.6}]}

* * *

{"reactant": "C[SiH2]B(O)O", "reactions_kcal_mol": [{"product": "C[SiH3].O=BO", "reaction_energy": 17.8, "barrier": 60.5, "error": 0.3}, {"product": "C[SiH]1OB1O.[H][H]", "reaction_energy": 27.8, "barrier": 61.0, "error": 0.4, "type": "loss of hydrogen"}, {"product": "C.OB1O[SiH2]1", "reaction_energy": 23.6, "barrier": 64.1, "error": 0.4, "type": "loss of methane"}, {"product": "C=[SiH]B(O)O.[H][H]", "reaction_energy": 53.6, "barrier": 95.8, "error": 0.4, "type": "loss of hydrogen"}]}

* * *

{"reactant": "c1ccc(C[SiH2]c2ccncc2)cc1", "reactions_kcal_mol": [{"product": "C1=C[C@@H]2[C@@H]3C=N[C@H]4C=C3[SiH2]C[C@]42C=C1", "reaction_energy": 73.1, "barrier": 83.0, "error": 1.0}]}

* * *

{"reactant": "CC1=C[C@@](C)(P)C[C@@H]1[SiH3]", "reactions_kcal_mol": [{"product": "C[C@@H]1[C@H]2P[C@@]2(C)C[C@@H]1[SiH3]", "reaction_energy": -1.5, "barrier": 63.0, "error": 2.1}, {"product": "C[C@@H]1[C@@H]([SiH3])C[C@@]2(P)C[C@@H]12", "reaction_energy": 11.0, "barrier": 86.1, "error": 0.6}]}

* * *

{"reactant": "C[C@@H]1CCC[C@]1(C)OCN", "reactions_kcal_mol": [{"product": "C=N.C[C@@H]1CCC[C@]1(C)O", "reaction_energy": 16.8, "barrier": 59.9, "error": 0.7}, {"product": "C[C@@H]1CCC[C@H]1C.NC=O", "reaction_energy": -7.7, "barrier": 88.8, "error": 2.1}, {"product": "C=C(OCN)C(C)CCC", "reaction_energy": 13.0, "barrier": 107.7, "error": 0.7}]}

* * *

{"reactant": "[SiH3]C[SiH2]C1CO1", "reactions_kcal_mol": [{"product": "C=CO[SiH2]C[SiH3]", "reaction_energy": -40.1, "barrier": 50.9, "error": 2.0}, {"product": "O=CC[SiH2]C[SiH3]", "reaction_energy": -28.1, "barrier": 55.9, "error": 2.0}, {"product": "C1C[SiH2]C[SiH2]O1", "reaction_energy": -65.0, "barrier": 58.1, "error": 0.6}, {"product": "OC/C=[SiH]/C[SiH3]", "reaction_energy": 4.6, "barrier": 62.4, "error": 0.4}, {"product": "OC/C=[SiH]\\C[SiH3]", "reaction_energy": 4.6, "barrier": 63.4, "error": 0.4}, {"product": "C=[SiH]C1CO1.[SiH4]", "reaction_energy": 55.5, "barrier": 69.2, "error": 0.4}]}